Loss of water: 10 computed examples (gas phase, no zero-point energy; products apart, ions in contact; closed-shell steps only)

(barrier, reaction energy; kcal/mol)
C/C=C\C[C@H](O)[C@@H](C)O | C/C=C\C/C(O)=C/C.O | 76.3 ± 0.4 | +10.9 ± 0.4
O[C@H]1N[C@]1(O)/N=C/F | O.OC1(/N=C/F)C=N1 | 71.2 ± 0.6 | +25.0 ± 0.6
NC(N)(P)C#CNCCO | C=CNC#CC(N)(N)P.O | 74.4 ± 0.7 | +9.9 ± 0.7
CC[C@H](F)[C@](O)(Br)CC | C/C=C(\Br)C(F)CC.O | 79.3 ± 0.6 | +17.1 ± 0.6
CCCC(O)(OCO)SC | CC/C=C(\OCO)SC.O | 67.1 ± 0.7 | +19.4 ± 0.7
CCOC(O)/N=C(/C)N | CCO/C=N/C(C)=N.O | 29.6 ± 0.6 | +11.9 ± 0.6
CC1=[O+]C(O)CC1 | CC1=[O+]C=CC1.O | 81.2 ± 0.3 | +13.8 ± 0.3
CCCC(C)C(=N)O | CCCC(C)=C=N.O | 84.0 ± 0.6 | +35.3 ± 0.6
CSC(=O)C(C)O | C=CC(=O)SC.O | 74.5 ± 0.5 | +14.7 ± 0.5
CO[C@H](O)[C@@H](N)C(C)=N | CO/C=C(/N)C(C)=N.O | 76.5 ± 0.6 | +19.3 ± 0.6